Calculated reactions (electronic energies, gas phase; relative to separate molecules; closed-shell steps only; from a machine-learned potential)

CB(C(N)=O)C(=O)C1CS1
- CB(C(N)=O)C(=O)CC=S: barrier 57.0 ± 0.7 kcal/mol

CO/C(=N/CS)C(=S)C=O
- C=N/C(OC)=C(/C=O)SS: barrier 21.4 ± 0.7 kcal/mol  ([1,5] shift of a group)
- COC(/N=C\S)=C(/S)C=O: barrier 31.0 ± 0.7 kcal/mol  ([1,5] hydrogen shift)
- CO[C@]1(/N=C\S)S[C@@H]1C=O: barrier 33.7 ± 0.7 kcal/mol
- COC1=C(C=O)SSCN1: barrier 37.5 ± 0.7 kcal/mol
- CO/C([C]S)=N/CS.[C-]#[O+]: barrier 57.5 ± 0.7 kcal/mol  (loss of carbon monoxide)
- COC(/[NH+]=C/S)=C(/[S-])C=O: barrier 68.3 ± 0.8 kcal/mol  ([1,2] hydrogen shift)

BrC1CCCS1.C=C/N=N/C
- CN/N=C\CC1(Br)CCCS1: barrier 36.9 ± 0.8 kcal/mol  (addition)
- CN/N=C\C[C@H]1CS[C@@H](Br)C1: barrier 43.3 ± 0.8 kcal/mol  (addition)

CC1=NC(Cl)C1.O=C=CC1=CC1
- CC1=[N+](/C([O-])=C/C2=CC2)C(Cl)C1: barrier 2.8 ± 0.8 kcal/mol  (addition)
- CC1(C2(C=C=O)CC2)CC(Cl)=N1: barrier 32.5 ± 0.8 kcal/mol  (addition)
- CC1=CC(Cl)N1C(=O)CC1=CC1: barrier 44.7 ± 0.8 kcal/mol  (addition)

CCC(=C=CP)NC
- CC/C(=C\C=P)NC: barrier 43.5 ± 0.6 kcal/mol  ([1,3] hydrogen shift)
- CCC(/C=C\P)=N\C: barrier 51.8 ± 0.6 kcal/mol  ([1,3] hydrogen shift)
- C#C/C(CC)=N/C.P: barrier 58.3 ± 0.6 kcal/mol
- C=C.CNC#CCP: barrier 60.9 ± 0.6 kcal/mol  (loss of ethylene)
- C#C/C(=C\C)NC.P: barrier 62.9 ± 2.1 kcal/mol

C=CC(C)(C)B(C)P
- CB(P)CC=C(C)C: barrier 11.2 ± 0.6 kcal/mol  ([1,3] shift of a group)
- C=CC(C)C.CB=P: barrier 50.9 ± 0.6 kcal/mol
- CB1PCCC1(C)C: barrier 51.6 ± 2.1 kcal/mol
- C.C=CC(C)(C)B=P: barrier 54.9 ± 0.6 kcal/mol  (loss of methane)

CC/C=N/C=N.N#CC1CSC1
- CCC1N=CNC(C2CSC2)=N1: barrier 17.3 ± 0.8 kcal/mol  ([4+2] cycloaddition)

CCC#CC(C)(C)CS
- C=S.CCC=C=C(C)C: barrier 44.2 ± 0.6 kcal/mol
- CC/C(S)=C1/CC1(C)C: barrier 77.6 ± 0.7 kcal/mol
- C=S.CCC#CC(C)C: barrier 78.6 ± 0.6 kcal/mol
- CCC1=C(CS)C1(C)C: barrier 90.8 ± 2.1 kcal/mol
- C#CCC.CC(C)=CS: barrier 104.2 ± 0.6 kcal/mol